[1,3] shift of a group, calculated barrier and reaction energy (gas phase, electronic energies; closed-shell steps only; machine-learned potential)

(barrier, reaction energy; kJ/mol)
CC(N)(Cl)N=C=O → C/C(N)=N\C(=O)Cl: 58 ± 2, -14 ± 2
N#CO[Si@@]1(F)N[C@H]1S → O=C=N[Si@@]1(F)N[C@H]1S: 148 ± 6, -105 ± 2
CC/C=N/C(=O)C[Si](C)(C)C → C=C(/N=C/CC)O[Si](C)(C)C: 149 ± 3, -30 ± 3
CC(=O)[NH+]1CC1CC#N → CC1=[NH+]C(CC#N)CO1: 150 ± 3, -123 ± 3
C=CC(C)(Cl)C#CC → C=CC(C)=C=C(C)Cl: 190 ± 2, -18 ± 2
NC1=C([SiH3])CCCC1Cl → NC1=CCCCC1([SiH3])Cl: 208 ± 9, 11 ± 3
CNC1C=CCP1C → CN/C=C\C1CP1C: 235 ± 9, 58 ± 2
NC(=O)/C=C/Cl → NC(Cl)C=C=O: 241 ± 2, 76 ± 2
C=C=C=C(OC)SCC → C=C=C(CC)C(=S)OC: 252 ± 9, -103 ± 3
CS/C=N/C(C)=O → CC(=O)N(C)C=S: 253 ± 2, -30 ± 2
CC(=O)N/C=C\Cl → CC(=N)O/C=C\Cl: 287 ± 2, 91 ± 2
CC(=O)/N=C/N(C)C → C/N=C/N(C)C(C)=O: 305 ± 2, -4 ± 2
C=C(F)SC1=CONC1 → FC(=S)CC1=CONC1: 347 ± 9, -40 ± 3
O=C(O)c1cccc(Cl)c1 → O=C=C1C=C(Cl)C=CC1O: 362 ± 3, 242 ± 3